[R]C=CC=C with vinyl alcohol ([4+2] cycloaddition): computed barriers against R (gas phase, no zero-point energy; relative to separate molecules; lowest routes found; machine-learned potential)

R = propargyl: C#CC/C=C/C=C.C=CO → C#CC[C@@H]1C=CC[C@@H](O)C1

| R | barrier (kJ/mol) | reaction energy (kJ/mol) |
|---|---|---|
| H | 106 ± 1 | -175 ± 1 |
| methoxy | 116 ± 2 | -156 ± 2 |
| propargyl | 110 ± 2 | -174 ± 2 |
| fluoro | 105 ± 2 | -180 ± 2 |
| hydroxymethyl | 112 ± 2 | -173 ± 2 |